Computed activation energies (electronic energies, gas phase; relative to separate molecules; closed-shell steps only; ±0.6 kcal/mol)

From C=C/C=C\OC.NC(=O)CO

| product | barrier (kcal/mol) |
|---|---|
| CO[C@H]1C=CC[C@](N)(CO)O1 | 39 |

From CC(C)(CN)OO

| product | barrier (kcal/mol) |
|---|---|
| CC(C)(CN)[OH+][O-] | 52 |
| C=C(C)CN.OO | 63 |

From C=C1CC/C1=C/C(=O)F

| product | barrier (kcal/mol) |
|---|---|
| FC1=CC2=C(CC2)CO1 | 40 |
| O=C=CC1=C(CF)CC1 | 56 |
| F[C@]12CC3=C(CC3)[C@H]1O2 | 66 |
| O=C(F)C1CC2=C1CC2 | 68 |
| C=C1C(C(=O)F)C12CC2 | 74 |
| FC1=C[C@]23CC[C@]2(C3)O1 | 74 |
| C=C.C=C=C=CC(=O)F | 74 |